Calculated reactions (gas phase, no zero-point energy; relative to separate molecules; closed-shell steps only; from a machine-learned potential)

C[SiH2][Si@](C)(S)[C@H](C)C(C)(C)F

| product | barrier (kcal/mol) | kind |
|---|---|---|
| CC([Si](C)=S)C(C)(C)F.C[SiH3] | 46.0 ± 0.8 |  |
| C.C[SiH2][Si](=S)C(C)C(C)(C)F | 54.7 ± 0.8 | loss of methane |
| CCC(C)(C)F.C[SiH2][Si](C)=S | 58.0 ± 0.8 |  |

* * *

CC(CF)OP

| product | barrier (kcal/mol) | kind |
|---|---|---|
| C=C(C)OP.F | 66.7 ± 0.4 | loss of hydrogen fluoride |
| C=CCF.OP | 67.5 ± 0.4 |  |
| C/C=C\F.OP | 69.1 ± 0.4 |  |
| C/C=C/F.OP | 70.9 ± 0.4 |  |
| CC(F)COP | 74.2 ± 0.5 |  |
| CC1CPO1.F | 78.6 ± 0.4 | loss of hydrogen fluoride |

* * *

CCn1ocnoo1.Clc1coc(Cl)n1

| product | barrier (kcal/mol) | kind |
|---|---|---|
| CCN1OON2[C@H]3O[C@](Cl)(N=C3Cl)[C@H]2O1 | 36.2 ± 1.1 | [4+2] cycloaddition |

* * *

C=C(C)C(O)(F)F

| product | barrier (kcal/mol) | kind |
|---|---|---|
| C=C(C)C(=O)F.F | 40.8 ± 0.5 | loss of hydrogen fluoride |
| CC1(C)OC1(F)F | 62.9 ± 0.5 |  |
| C[C@]1(F)C[C@@]1(O)F | 75.4 ± 0.5 |  |

* * *

O/C=C1\COC[Si@H]2C[C@@H]12

| product | barrier (kcal/mol) | kind |
|---|---|---|
| C=C(C=O)[C@@H]1C[Si@@H]1CO | 35.6 ± 0.7 |  |
| OCC1=CC[SiH]=COC1 | 43.6 ± 0.6 |  |
| O[C@@H]1C[Si@H]2C=C1COC2 | 51.1 ± 2.1 | [1,3] shift of a group |
| O/C=C1/CC[SiH]=COC1 | 59.4 ± 2.1 |  |
| C[SiH]1C=C(C=O)COC1 | 62.3 ± 2.1 |  |
| O=C[C@@H]1COC[Si@H]2C[C@@H]12 | 64.5 ± 0.7 | [1,3] hydrogen shift |

* * *

NC1=CC1O.O=C1O[SiH]1Br

| product | barrier (kcal/mol) | kind |
|---|---|---|
| O[C@H]1C=C1N[C@@]1(O)O[Si@H]1Br | 37.6 ± 0.7 | addition |

* * *

COc1cscc1O

| product | barrier (kcal/mol) | kind |
|---|---|---|
| COC1=CSCC1=O | 70.2 ± 0.6 | [1,3] hydrogen shift |
| [CH2-][OH+]c1cscc1O | 95.3 ± 0.6 | [1,2] hydrogen shift |

* * *

C/C=C/[N+](=O)[O-].[CH2-][S+](C)C

| product | barrier (kcal/mol) | kind |
|---|---|---|
| CC(C=[N+]([O-])[O-])C[S+](C)C | 4.0 ± 0.7 | addition |
| CC=C=[N+]([O-])[O-].C[S+](C)C | 18.9 ± 0.7 | hydrogen transfer between molecules |
| C/C=C/N=O.C=O.CSC | 32.3 ± 0.8 | loss of formaldehyde |
| C/C=C/N([O-])OC.C=[S+]C | 40.6 ± 2.1 | substitution at carbon |